Computed reactions, easiest found (electronic energies, gas phase; relative to the pair in contact; from a machine-learned potential, ±0.6 kcal/mol)

Start: C=C[O-].CC(C)(C)C1=CC(=O)OC1=O

| product | barrier (kcal/mol) | reaction energy (kcal/mol) | kind |
|---|---|---|---|
| C=COC1C(=O)OC([O-])=C1C(C)(C)C | 5.7 | +0.4 | addition |
| C=COC1(C(C)(C)C)C=C([O-])OC1=O | 6.0 | -2.1 | addition |
| CC(C)(C)C1=C([O-])OC(=O)C1/C=C\O | 64.6 | -12.5 | addition |